Isomers by computed energy, kcal/mol (gas phase, no zero-point energy; best shapes found; machine-learned potential, ±0.7 kcal/mol)

CC(C)C1(F)CCCN1  0.0
CCC/N=C(\F)C(C)C  9.8
C=NC(F)(CC)C(C)C  14.6
CC(C)C1(F)C[CH-]C[NH2+]1  77.3

CNSC1(C(C)=O)CCS1  0.0
CC(=O)C1([S-])CC[NH+](C)S1  10.2
CN1S[C@]2(CCS2)[C@@]1(C)O  10.4
C=C(O)C1(SNC)CCS1  13.4